Computed reactions, easiest found (electronic energies, gas phase; products in contact; ±0.7 kcal/mol)

reaction, barrier, reaction energy (kcal/mol)
CO/C([O-])=C/CC(F)(F)F -> CO.[O-]C#CCC(F)(F)F | 45.1 | 22.1
CO/C([O-])=C/CC(F)(F)F -> COC(=O)C1CC1(F)F.[F-] | 47.2 | 24.3
CO/C([O-])=C/CC(F)(F)F -> CO[C@]([O-])(F)[C@@H]1CC1(F)F | 67.3 | 23.4
CO/C([O-])=C/CC(F)(F)F -> [CH2-][OH+]/C([O-])=C/CC(F)(F)F | 81.6 | 67.9